Computed reactant, transition state and product (electronic energies, gas phase; machine-learned potential, ±0.5 kcal/mol)

C#CC(O)S → C#CC=S.O (loss of water)

9
reactant, positions in Å
C 0.110 -0.521 0.200
O -0.259 -0.315 1.537
S -1.292 -1.039 -0.855
C 0.682 0.673 -0.425
C 1.122 1.678 -0.921
H 0.842 -1.322 0.214
H -0.918 0.385 1.552
H -1.550 -2.144 -0.144
H 1.521 2.558 -1.362

9
transition state, 41.8 kcal/mol above the reactant
C 0.227 -0.730 -0.137
O -0.562 -0.663 1.223
S -1.046 -1.515 -1.101
C 0.619 0.621 -0.482
C 0.928 1.751 -0.762
H 1.079 -1.354 0.112
H -0.809 0.263 1.370
H -1.376 -1.163 0.605
H 1.199 2.743 -1.033

9
product, 7.6 kcal/mol relative to the reactant
C 0.337 -0.831 -0.832
O -0.719 -0.570 2.072
S -0.755 -1.611 -1.748
C 0.697 0.528 -1.018
C 1.013 1.687 -1.160
H 0.836 -1.338 -0.013
H -0.957 0.355 2.156
H -1.473 -0.973 1.637
H 1.279 2.705 -1.297

Bond lengths, start to saddle to product (Å; atoms in order): C1-O2 1.40, 1.57, 3.10; S3-H8 1.34, 1.77, 3.52; O2-H8 2.80, 1.14, 0.96


C=C(C)[SiH2]C(N)CCN → C[C@@H]1CNCC[C@@H](N)[SiH2]1

25
reactant, positions in Å
C -0.993 2.004 -0.974
C -1.479 1.044 -0.179
C -2.479 1.366 0.897
Si -0.968 -0.743 -0.415
C 0.791 -1.050 -1.058
N 0.899 -2.386 -1.685
C 1.931 -0.916 -0.054
C 1.878 0.363 0.761
N 0.741 0.303 1.680
H -1.298 3.039 -0.864
H -0.285 1.795 -1.768
H -2.112 1.043 1.873
H -3.418 0.836 0.725
H -2.694 2.434 0.935
H -1.277 -1.572 0.768
H -1.821 -1.281 -1.515
H 0.971 -0.322 -1.856
H 0.743 -3.100 -0.981
H 0.163 -2.510 -2.370
H 2.879 -0.986 -0.590
H 1.900 -1.769 0.635
H 1.721 1.216 0.097
H 2.834 0.522 1.269
H 0.549 1.211 2.080
H 0.944 -0.327 2.446

25
transition state, 52.3 kcal/mol above the reactant
C -0.297 1.684 0.008
C -1.296 0.630 0.428
C -2.643 1.135 0.908
Si -1.144 -0.931 -0.481
C 0.669 -1.166 -1.014
N 0.920 -2.535 -1.528
C 1.704 -0.880 0.076
C 2.005 0.587 0.358
N 0.869 1.342 0.943
H -0.625 2.695 0.252
H 0.091 1.682 -1.013
H -3.196 0.336 1.406
H -3.291 1.510 0.107
H -2.538 1.944 1.638
H -1.496 -2.111 0.358
H -1.909 -1.131 -1.755
H 0.881 -0.491 -1.851
H 0.616 -3.210 -0.833
H 0.327 -2.701 -2.333
H 2.647 -1.329 -0.247
H 1.423 -1.375 1.010
H 2.325 1.092 -0.555
H 2.823 0.645 1.075
H 1.203 2.141 1.473
H 0.053 0.648 1.430

25
product, -10.1 kcal/mol relative to the reactant
C -0.231 1.601 0.657
C -1.448 0.674 0.664
C -2.574 1.259 -0.187
Si -0.930 -1.058 0.123
C 0.643 -1.114 -0.927
N 0.808 -2.451 -1.542
C 1.915 -0.807 -0.143
C 2.026 0.621 0.366
N 0.946 0.992 1.279
H -0.483 2.528 1.180
H -0.005 1.885 -0.380
H -3.486 0.669 -0.109
H -2.295 1.293 -1.242
H -2.808 2.280 0.122
H -0.731 -1.980 1.264
H -2.016 -1.630 -0.718
H 0.567 -0.395 -1.750
H 0.950 -3.139 -0.810
H -0.041 -2.727 -2.022
H 2.769 -1.021 -0.792
H 1.981 -1.484 0.713
H 2.075 1.311 -0.487
H 2.968 0.715 0.907
H 1.307 1.600 1.997
H -1.790 0.591 1.700

Bond lengths, start to saddle to product (Å; atoms in order): N9-H25 1.01, 1.18, 2.80; C1-N9 3.60, 1.53, 1.46; C2-H25 3.83, 1.68, 1.09